Computed barriers for different R in [R]c1ccccc1 with vinyl alcohol (addition) (gas phase, electronic energies; relative to separate molecules; lowest routes found; from a machine-learned potential, ±0.7 kcal/mol)

R = methyl: C=CO.Cc1ccccc1 → CC1=CC=CCC1CC=O

barrier, kcal/mol
C=CO.NCc1ccccc1 → NCC1=CC=CCC1CC=O: 44
C=CO.Cc1ccccc1 → CC1=CC=CCC1CC=O: 45
C=CO.Clc1ccccc1 → O=CCC1CC=CC=C1Cl: 45
C=CO.CCc1ccccc1 → CCC1=CC=CCC1CC=O: 45
C=CO.ClCc1ccccc1 → O=CCC1CC=CC=C1CCl: 46